Calculated relative energies of isomers, kcal/mol (gas phase, electronic energies; best shapes found; ±0.6 kcal/mol)

isomer,energy
C[C@@H]1CO[C@](C)(N)C1=N,0.0
C[C@H](N)OC[C@@H](C)C#N,0.6
CCCOC(C)(N)C#N,2.9
CC(=N)C(=N)C(C)CO,4.3
C[C@@H]1CO[C@]2(C)N[C@]12N,13.8
CC(=N)OCC(C)[C]N,38.6
CC(=[NH2+])/C([NH-])=C(/C)CO,39.3

isomer,energy
CC1=C2CCC(CCP1C)O2,0.0
C=CP(C)/C(C)=C1/CCCO1,9.8
C=CP(C)C(C)C1=[O+][CH-]CC1,58.7

isomer,energy
FC(F)(F)OCN=C=S,0.0
N#CSCOC(F)(F)F,7.5
FC(F)(F)O/C=N/C=S,12.9
C=NC(=S)OC(F)(F)F,15.4
FC(F)(F)OC1N=C1S,33.2
FC(F)(F)OCC1=NS1,38.8

isomer,energy
C/C=C/C(C)C(=N)OC,0.0
C/C=C/C(C)C(=N)CO,1.9
C/C=C/[C@@H](C)[C@@]1(N)CO1,15.3